Calculated barriers (electronic energies, gas phase; closed-shell steps only; machine-learned potential, ±0.6 kcal/mol)

C=CC(CC)C(=C)F

| product | barrier (kcal/mol) | kind |
|---|---|---|
| C=C.C=C/C=C(/C)F | 59 | loss of ethylene |
| CC[C@H]1[C@H]2CC[C@@]12F | 62 |  |
| C#CC(C=C)CC.F | 75 | loss of hydrogen fluoride |
| C=C(F)/C(=C/C)CC | 82 | [1,3] hydrogen shift |
| C#CF.C/C=C\CC | 85 |  |
| C=C(F)C1CCCC1 | 103 |  |